[R]OC(=O)CC(=O)O (loss of water): calculated barriers for 11 substituents R (gas phase, no zero-point energy; products apart; closed-shell steps only; lowest routes found; from a machine-learned potential)

R = methyl: COC(=O)CC(=O)O → COC(=O)C=C=O.O

| R | barrier (kcal/mol) | reaction energy (kcal/mol) |
|---|---|---|
| cyano | 71.0 ± 0.6 | +29.5 ± 0.6 |
| hydroxymethyl | 72.7 ± 0.4 | +30.3 ± 0.4 |
| 4-pyridyl | 73.1 ± 0.9 | +30.5 ± 0.9 |
| methoxycarbonyl | 73.1 ± 0.4 | +31.7 ± 0.5 |
| propargyl | 73.3 ± 0.4 | +30.7 ± 0.4 |
| carboxymethyl | 73.8 ± 0.4 | +31.5 ± 0.4 |
| methoxymethyl | 74.0 ± 0.4 | +31.1 ± 0.4 |
| methyl | 74.1 ± 0.3 | +31.3 ± 0.3 |
| dimethylphosphino | 74.2 ± 0.7 | +30.4 ± 0.7 |
| cyclopropyl | 74.4 ± 0.4 | +31.7 ± 0.4 |
| cyclobutyl | 74.5 ± 0.4 | +31.4 ± 0.4 |